Computed reactions and their energies (gas phase, no zero-point energy; reactants and products apart; from a machine-learned potential)

product, reaction energy (eV)

# CCOC#CC(=O)CO
C=C.O=C=CC(=O)CO	-0.69 ± 0.02
CCOC(=O)C#CCO	-0.80 ± 0.02
CC1OC1=C=C(O)CO	0.69 ± 0.02

---

# C[C@]1(CO)CN[C@@]1(C)F
CC1=NCC1(C)CO.F	0.68 ± 0.03
CN1[C@@](C)(F)[C@@]1(C)CO	0.62 ± 0.03
C/C(F)=N/CC(C)CO	-0.28 ± 0.03

---

# C=C(N)C#CN.FC1=C(Br)NC1
C=C(N)/C=C(\N)C1(F)CN=C1Br	-2.66 ± 0.04
NC1=C=C(N)[C@]2(F)CN[C@]2(Br)C1	-2.20 ± 0.04
C[C@](N)(C#CN)[C@]1(F)CN=C1Br	-1.59 ± 0.04
NC1=C=C(N)[C@]2(Br)NC[C@]2(F)C1	-2.20 ± 0.04
C=C(N)C(=C=N)[C@]1(Br)NC[C@H]1F	-2.21 ± 0.04
C[C@](N)(C#CN)[C@@]1(Br)NC=C1F	-1.02 ± 0.04
NC=C=C(N)CN1CC(F)=C1Br	-1.00 ± 0.04